Isomers, calculated energies in kcal/mol (gas phase, no zero-point energy; best shapes found; ±0.6 kcal/mol)

CCCC(CC)C(=O)C=O  0.0
CCCC(C=O)CCC=O  1.0
CCC[C@@H]1CCO[C@@H]1C=O  3.3
CCC/C(=C/C=O)CCO  7.7
CCCC(C=C=O)CCO  12.4
CCC[C@H](CC=O)[C@@H]1CO1  23.2
CCCCCCOC=C=O  32.0

CC1(C)NC/C1=C\O  0.0
CC1(C)N2CC21CO  14.7
CC1(C)[NH2+]C/C1=C\[O-]  30.6

C[C@@H]1[C@H](N)C[C@@H](N)N1C  0.0
C[C@H]([C@@H](C)N)N(C)C=N  3.2
CN[C@H](C)[C@H](N)CC=N  13.6
C[C@H](C=N)N(C)[C@@H](C)N  16.9

NC(=O)C1(F)CC1  0.0
NC1=C(F)CCO1  17.0
N/C(F)=C1/CCO1  35.3
N=C=C(F)CCO  39.6

O=C1CO[C@@](P)(SS)[C@@H]1O  0.0
O=C(CO)C(O)C(=P)SS  4.8
OC1=C(O)C(P)(SS)OC1  9.1
OC1=CO[C@@](P)(SS)[C@@H]1O  12.2
O[C@@H]1[C@@]2(O)CO[C@]1(SS)P2  16.6
O/C=C(\O)COC(=P)SS  17.8
O=CC(=O)COC(P)SS  17.8

CC(=O)N/C=C/Br  0.0
CC(=O)/N=C/CBr  4.9
CC(=O)/N=C\CBr  6.3
C/C(O)=N\C=C\Br  10.5
C=C(O)N/C=C/Br  24.9

CCC1COC(=O)S1  0.0
O=C1CCC(CO)S1  3.9
O=C1CCC(S)CO1  6.0
O[C@@]12CC[C@@H](CO1)S2  14.9
OC1(S)CCC=CO1  21.7
OCC1CC=C(O)S1  25.7
OC1(S)CC=CCO1  26.2

C=CN1C(=O)CC=C=C1F  0.0
C=CN1C(F)=C=CC=C1O  7.8
C=C/N=C1/CC(C#CF)O1  29.6

CC1=CCC(N(C)C)N1  0.0
C=C(N=C(C)C)N(C)C  7.9
C=C(C)NC(=C)N(C)C  12.0
C=C(C)[N-]C(=C)[NH+](C)C  43.8

C#Cc1oc(N)cc1F  0.0
C#CC(=O)/C(F)=C\C=N  15.5
C#CC(=O)C(F)=C=CN  31.4
C#C/C(O)=C(\F)C#CN  39.0